Calculated relative energies of isomers, kJ/mol (gas phase, no zero-point energy; best shapes found; ±3 kJ/mol)

CC(=S)C(=O)CC(C)C < CC(C)(C)C1(C)SC1=O < CC1(C)CC(=O)C1(C)S < C=C(C)C/C(O)=C(\C)S
0, 2, 11, 37

C=CC1CCC=CP1 < C#CCC[C@@H]1P[C@@H]1C < C#CCCC(P)C=C
0, 128, 150